Isomers, calculated energies in kcal/mol (gas phase, electronic energies; best shapes found)

CCCC(S)SBCONCBr  0.0
CC1CC(S)[S+]1[BH2-]CONCBr  23.1 ± 0.8
CC(CC=[SH+])S[BH2-]CONCBr  54.8 ± 0.8

C=C1C(=O)O/C(=C(/N)S)C1=O  0.0
C=C(C=O)C(=O)C(=O)C(N)=S  15.1 ± 0.8
CC1(C=O)SC(=N)C(=O)C1=O  15.5 ± 0.8
NC1SCC(=C=O)C(=O)C1=O  16.4 ± 0.8
NC12OC=C(CS1)C(=O)C2=O  61.9 ± 0.8
NC(=S)C12OC=C(CO1)C2=O  81.3 ± 0.8

CC1CNC(=O)SC1=O  0.0
CC1CN=C(O)SC1=O  11.3 ± 0.6
CC(CN=C=O)C(=O)S  11.6 ± 0.6
CC(CN=C=O)C(O)=S  13.1 ± 0.6
CC1=C(O)SC(O)=NC1  27.6 ± 0.6
CC(=C=O)CNC(O)=S  27.8 ± 0.6
CC(=C=O)C/N=C(/O)S  42.1 ± 0.6

C[C@H](O)N[C@@H](O)C(=N)F  0.0
CC(NC=O)ONCF  30.0 ± 0.7
C[C@H]1N[C@@H](O)[C@H](F)NO1  36.5 ± 0.7
C[C@@H](N)ON[C@@H](F)C=O  43.3 ± 0.7
C/C=N/[C@@H](O)[C@H](F)NO  43.5 ± 0.7

C=NNC#CC1CS1  0.0
C=C(S)C#C/N=N/C  3.2 ± 0.6
C/N=N/C#CC1CS1  3.5 ± 0.6
CNN=C=C=C1CS1  9.1 ± 0.6
CN=[N+]=C=C=CC[S-]  45.5 ± 2.1

C[C@H]1CC=CO[C@H]1C  0.0
C/C=C(/C)CCC=O  6.3 ± 0.3
C=CC(C)CCC=O  9.1 ± 0.3